Reactions found by calculation (gas phase, electronic energies; relative to separate molecules; from a machine-learned potential, ±0.8 kcal/mol)

O=C(Br)OS[SH:1].O=[C:2]=C=[N:3]SS>>O=C(Br)OS[S:1][C:2]([O-])=C=[NH+:3]SS
broken S1–H4; formed S1–C2, H4–N3
barrier 10 kcal/mol; ΔE -20 kcal/mol

CC1(F)[N:3]=[N:4]1.CN1C([OH:2])=[C:1]1C>>CN1C(=[O:2])[C@:1]1(C)[N:4]1[C@](C)(F)[NH:3]1
broken O2–H5; formed C1–N4, H5–N3
barrier 12 kcal/mol; ΔE -62 kcal/mol

C=NO[C:1]#[C:2]C.CC([SH:3])=[C:4](O)O>>C=NO/[CH:1]=[C:2](\C)[C:4](O)(O)C(C)=[S:3]
broken S3–H5; formed C1–H5, C2–C4
barrier 17 kcal/mol; ΔE -49 kcal/mol

C=NO[C:1]#[C:2]C.CC([SH:3])=[C:4](O)O>>C=NO/[C:1](=[CH:2]\C)[C:4](O)(O)C(C)=[S:3]
broken S3–H5; formed C1–C4, C2–H5
barrier 18 kcal/mol; ΔE -44 kcal/mol

CC#CO[N:2]=[CH2:1].CC([SH:3])=[C:4](O)O>>CC#CO[NH:2][CH2:1][C:4](O)(O)C(C)=[S:3]
broken S3–H5; formed C1–C4, N2–H5
barrier 27 kcal/mol; ΔE -16 kcal/mol